Calculated reactions (electronic energies, gas phase; relative to the pair in contact; from a machine-learned potential, ±0.5 kcal/mol)

N#C/C=C/C=[CH2:1].[BH4-:2] → N#C[CH-]/C=C/[CH3:1].[BH3:2] (hydrogen transfer between molecules): broken B2–H3; formed C1–H3; barrier 11 kcal/mol

N#C/C=C/C=[CH2:1].[BH4-:2] → N#C[CH-]/C=C\[CH3:1].[BH3:2] (hydrogen transfer between molecules): broken B2–H3; formed C1–H3; barrier 13 kcal/mol

C=C/C=C/C#[N:1].[BH4-:2] → C=C/C=C/[C-]=[N:1]/[BH2:2].[H:3][H:4] (exchange): broken B2–H3, B2–H4; formed N1–B2, H3–H4; barrier 77 kcal/mol